Calculated reactions (gas phase, no zero-point energy; closed-shell steps only; from a machine-learned potential)

# CO/N=C1\COCC1C
→ C=C(NOC)C(C)C=O: barrier 314 ± 9 kJ/mol
→ C.CC1COC=C1N=O: barrier 328 ± 3 kJ/mol  (loss of methane)

# CC(=O)C(C)(Cl)C1=C[SiH2]1
→ CC(=O)C(C)=C=C[SiH2]Cl: barrier 146 ± 3 kJ/mol
→ C=C(C(C)=O)C1=C[SiH2]1.Cl: barrier 225 ± 3 kJ/mol  (loss of hydrogen chloride)
→ C/C(Cl)=C1/C[SiH2]1.C=C=O: barrier 285 ± 3 kJ/mol  (loss of ketene)
→ C=C(O)C(C)(Cl)C1=C[SiH2]1: barrier 306 ± 3 kJ/mol  ([1,3] hydrogen shift)

# C=CC[O+]1[BH2-]C(=O)C1F
→ C=CCOC(F)[BH2-]C#[O+]: barrier 92 ± 3 kJ/mol
→ BC(=O)C(=O)F.C=CC: barrier 152 ± 3 kJ/mol  (loss of propene)

# C[C@@H]1[C@]2(C)S[C@]12C
→ C/C=C(\C)C(C)=S: barrier 121 ± 2 kJ/mol
→ C/C=C(/C)C(C)=S: barrier 156 ± 2 kJ/mol